Isomers by computed energy, eV (gas phase, electronic energies; best shapes found; machine-learned potential, ±0.03 eV)

| isomer | energy |
|---|---|
| CNC(=S)[C@@H](C)[C@@H](Cl)PO | 0.00 |
| CC1C([S-])[NH+](C)P(O)C1Cl | 0.31 |
| C/N=C(\S)[C@@H](C)[C@@H](Cl)PO | 0.53 |
| CN[C@@]1(S)OP[C@H](Cl)[C@@H]1C | 0.54 |
| CN[C@]1(S)[C@@H](C)[C@@H](Cl)P1O | 0.65 |

---

| isomer | energy |
|---|---|
| CC1C(F)=CC=C1C(=O)Cl | 0.00 |
| CC1=C(F)CC=C1C(=O)Cl | 0.04 |
| CC1(F)C=CC=C1C(=O)Cl | 0.16 |
| CC1=C(C(=O)Cl)C=CC1F | 0.25 |
| CC1=CC(F)C=C1C(=O)Cl | 0.26 |
| C=C1/C(=C(\O)Cl)C=CC1F | 0.88 |

---

| isomer | energy |
|---|---|
| NC1=CCC2(C1)NCCS2 | 0.00 |
| C=CC(N)CC1=NCCS1 | 0.41 |
| NC1=CC/C(=N/CCS)C1 | 0.45 |
| C=CNC1(S)CC=C(N)C1 | 0.70 |
| C=NC1(SC)CC=C(N)C1 | 0.77 |
| CC1(CC=C=N)NCCS1 | 0.90 |
| C=C(N)[C@@H]1C[C@]12NCCS2 | 1.10 |

---

| isomer | energy |
|---|---|
| C[C@@H]1CO[C@](C)(N(C)C)[C@@H]1Cl | 0.00 |
| C/C(=C/C(C)(Cl)N(C)C)CO | 0.28 |
| C/C(=C(\Cl)C(C)CO)N(C)C | 0.41 |
| C=CCOC(C)(CCl)N(C)C | 0.92 |
| C[C@@H]1CO[C@](C)([NH+](C)C)[C-]1Cl | 2.20 |